Computed barriers for different R in [R]C(C)=[N+]=[N-] (dissociation) (gas phase, electronic energies; products apart; lowest routes found)

R = amino: CC(N)=[N+]=[N-] → C[C]N.N#N

barrier, reaction energy (kcal/mol)
R = methoxy, 8.6 ± 0.4, -7.7 ± 0.4
R = phenoxy, 9.8 ± 0.8, -4.0 ± 0.8
R = hydroxy, 10.0 ± 0.4, -13.6 ± 0.4
R = amino, 10.1 ± 0.4, -20.6 ± 0.4
R = fluoro, 12.5 ± 0.3, -2.7 ± 0.4
R = acetoxy, 14.3 ± 0.6, 3.2 ± 0.6
R = methylsulfinyl, 21.7 ± 0.5, 0.8 ± 0.5
R = methylsulfonyl, 28.1 ± 0.6, 24.3 ± 2.1